Partners for CCCC(=O)Cl: lowest calculated barriers found (gas phase, no zero-point energy; relative to the pair in contact; products in contact; ±0.6 kcal/mol)

| partner | products | barrier (kcal/mol) | reaction energy (kcal/mol) |
|---|---|---|---|
| nitronium | CCCC#[O+].O=[N+]([O-])Cl | 4.5 | -3.3 |
| methoxymethyl cation | C=O.CCC/C(Cl)=[O+]/C | 50.4 | -0.2 |
| methanethiolate | CCC=C=O.CS.[Cl-] | 7.7 | -2.6 |
| bromide | CCCC(=O)Br.[Cl-] | 12.1 | 5.2 |
| acetate | CC(=O)O.CC/C=C(\[O-])Cl | 8.8 | 6.7 |